Computed reactions, easiest found (electronic energies, gas phase; reactants and products apart; closed-shell steps only; machine-learned potential)

# CCCON/C(S)=N/CO
- C=NC(=S)NOCCC.O: Ea = 0.85 ± 0.03 eV; energy change 0.22 ± 0.03 eV
- CCC=O.N=C(S)NCO: Ea = 1.77 ± 0.03 eV; energy change -1.60 ± 0.03 eV
- C=O.CCCONC(=N)S: Ea = 2.06 ± 0.03 eV; energy change 0.68 ± 0.03 eV
- CCCON=C=NCO.S: Ea = 2.38 ± 0.03 eV; energy change 1.11 ± 0.03 eV
- C=CC.OC/N=C(\S)NO: Ea = 2.73 ± 0.03 eV; energy change 0.60 ± 0.03 eV
# NN1C[C@H](F)[C@@](S)(Cl)C1
- Cl.NN1CC(=S)C(F)C1: Ea = 2.04 ± 0.03 eV; energy change 0.63 ± 0.03 eV
- Cl.NN1C=C(S)C(F)C1: Ea = 2.30 ± 0.03 eV; energy change 0.37 ± 0.03 eV
- F[C@H]1C=NC[C@]1(S)Cl.N: Ea = 2.70 ± 0.03 eV; energy change -0.49 ± 0.03 eV
- F.NN1C=CC(S)(Cl)C1: Ea = 2.73 ± 0.03 eV; energy change 0.29 ± 0.03 eV
- F[C@H]1CN=C[C@]1(S)Cl.N: Ea = 2.85 ± 0.03 eV; energy change -0.57 ± 0.03 eV
- CN(N)CC(F)C(=S)Cl: Ea = 3.67 ± 0.03 eV; energy change 0.52 ± 0.03 eV
# CC1CNB1N.S=C/N=C\Br
- C[C@H]1CNB1[NH2+][C@@H](Br)/N=C\[S-]: Ea = 0.41 ± 0.03 eV; energy change -0.05 ± 0.03 eV
- C[C@]1([C@H](Br)/N=C\S)CNB1N: Ea = 1.31 ± 0.03 eV; energy change -1.14 ± 0.03 eV
- C[C@H]1B(N)N[C@@H]1[C@H](Br)/N=C\S: Ea = 1.65 ± 0.03 eV; energy change -1.22 ± 0.03 eV
- CC1(S/C=N\CBr)CNB1N: Ea = 1.80 ± 0.03 eV; energy change -1.01 ± 0.03 eV
# C=C(F)N(C)CF
- C/C(F)=[N+](/C)[CH-]F: Ea = 2.55 ± 0.02 eV; energy change 1.90 ± 0.02 eV
- C#CN(C)CF.F: Ea = 2.72 ± 0.02 eV; energy change 1.50 ± 0.02 eV
- C/N=C(\F)CCF: Ea = 3.80 ± 0.02 eV; energy change -0.44 ± 0.02 eV
- C/N=C/F.C=CF: Ea = 3.85 ± 0.09 eV; energy change 0.87 ± 0.02 eV
# O=C=C(C[SiH3])C1CN1
- O=C1NCC=C1C[SiH3]: Ea = 1.36 ± 0.02 eV; energy change -2.36 ± 0.02 eV
- O=C[C@]1([C@@H]2CN2)C[SiH2]1: Ea = 1.66 ± 0.02 eV; energy change 0.09 ± 0.02 eV
- N=C/C=C(\C=O)C[SiH3]: Ea = 1.88 ± 0.09 eV; energy change -0.95 ± 0.02 eV
- C=N/C=C(\C=O)C[SiH3]: Ea = 2.60 ± 0.09 eV; energy change -0.77 ± 0.02 eV
- C/N=C/C(=C=O)C[SiH3]: Ea = 2.96 ± 0.03 eV; energy change -0.79 ± 0.02 eV
- OC1=C(C[SiH3])C2CN12: Ea = 3.11 ± 0.03 eV; energy change 0.78 ± 0.02 eV
# [BH3-]/[O+]=C\CC#C
- BO/C=C/C#C.[H][H]: Ea = 0.92 ± 0.02 eV; energy change -0.37 ± 0.02 eV
- BOC1CC1=C: Ea = 1.15 ± 0.02 eV; energy change -1.46 ± 0.02 eV
- B.C=C=C.[C-]#[O+]: Ea = 2.52 ± 0.02 eV; energy change 0.69 ± 0.02 eV
- [BH3-]/[O+]=C\C1C=C1: Ea = 2.81 ± 0.02 eV; energy change 0.63 ± 0.02 eV